Isomers by computed energy, kJ/mol (gas phase, no zero-point energy; best shapes found; ±3 kJ/mol)

COC=C=C(C)Br  0
CC=C=C(Br)OC  17
COC(C)C#CBr  45
CO/C(C)=C\[C]Br  130

S=C1CCCS1  0
SC1=CCCS1  41
S=CCCC=S  124
S=C=CCCS  127

C=C1NN/C1=C\CO[SiH3]  0
C=C1NN[C@]1([SiH3])[C@H]1CO1  156
[SiH3][C@]1([C@H]2CO2)NN2C[C@@H]21  220

N[C@@H]1[C@H](CBr)CO[C@@H]1N  0
C[C@@]1(Br)CONC[C@@H]1N  125
N[C@H]1CNOC[C@H]1CBr  137
N=CCNOCCCBr  215

C/C=N/C(O)(P)CC(C)=O  0
CC1=C[C@](O)(P)N[C@@H](C)O1  0
C/C(=C/C(=O)P)OC(C)N  26
C/C=N\C(O)(P)/C=C(/C)O  49

C[C@H]1[C@@H]2CCC[C@]2(C)[Si@H]1C  0
C=C1CCC[C@H]1[C@H](C)[SiH2]C  29
C=C[C@H](C(=C)C)[C@H](C)[SiH2]C  95